Isomers, calculated energies in kJ/mol (gas phase, electronic energies; best shapes found; from a machine-learned potential, ±3 kJ/mol)

| isomer | energy |
|---|---|
| CB1CC(S)=C(F)C1(F)CBr | 0 |
| CB(C)/C(CBr)=C(\F)C(F)=S | 43 |
| CB(C)C(F)(Br)CC(F)=C=S | 100 |
| CB1C[C@@](F)(C=S)[C@]1(F)CBr | 105 |
| CB(C)C(F)(CBr)C(F)=C=S | 118 |

---

| isomer | energy |
|---|---|
| C=CC(=C)C(=N)C(C)C | 0 |
| C=C/C(C)=C(N)/C=C\C | 2 |
| C=CC/C(N)=C(/C)C=C | 12 |
| C=CC/C(N)=C(\C)C=C | 15 |
| C=CC(=C)[C@@]1(N)C[C@H]1C | 57 |

---

| isomer | energy |
|---|---|
| CPC1CN(C)C(=P)C1=S | 0 |
| CPC1=C([S-])C(P)=[N+](C)C1 | 48 |
| C=C(PC)C(=S)/C(P)=N/C | 100 |
| C=C(PC)C1(S)P/C1=N\C | 132 |
| C=C=C1SC1(P)N(C)PC | 190 |

---

| isomer | energy |
|---|---|
| CC1(N)CCCN1 | 0 |
| CC(=N)CCCN | 34 |
| CC(N)CCC=N | 40 |
| C=C(N)CCCN | 46 |